Substitution at carbon: 6 computed examples (gas phase, electronic energies; relative to the pair in contact; products in contact; closed-shell steps only; ±0.8 kcal/mol)

reaction energy, barrier in kcal/mol
C[Si](C)(C)CN=C=N.[C-]#N | C[Si](C)(C)CC#N.N#C[NH-] | -21.6 | 67.2
C=C(C)C1=CC(=O)NC1=O.[Br-] | C=C(C)Br.O=C1C=C=C([O-])N1 | 68.9 | 88.7
CC(=O)[O-].N=C=NCC(=O)O | CC(=O)OCN=C=N.O=[C-]O | 54.2 | 74.5
N=C=NCCc1ccccc1.[OH-] | N#C[NH-].OCCc1ccccc1 | -25.3 | 21.0
C=C[O-].N=C=NCC=O | C=COCC=O.N#C[NH-] | -6.0 | 25.6
C=[O+]C.N=C=NCc1ccncc1 | C=O.C[NH+]=C=NCc1ccncc1 | -28.9 | 6.3